Isomers by computed energy, kcal/mol (electronic energies, gas phase; best shapes found; machine-learned potential)

| isomer | energy |
|---|---|
| C=C/C=C(\C)SC | 0.0 |
| C/C=C\C1(C)CS1 | 0.8 ± 0.5 |
| C=C(/C=C\C)SC | 3.3 ± 0.5 |
| CSC1(C)C=CC1 | 12.6 ± 0.5 |
| C=[S+][C-](C)/C=C/C | 29.4 ± 0.5 |

---

| isomer | energy |
|---|---|
| OC1CC(S)=NO1 | 0.0 |
| O=CC/C(S)=N\O | 9.4 ± 0.5 |
| O=CCC(S)N=O | 26.4 ± 0.5 |
| O=CCC1SN1O | 30.8 ± 0.5 |
| O=CCC([S-])[NH+]=O | 42.3 ± 0.5 |
| ON1OC=CC1S | 46.9 ± 0.5 |

---

| isomer | energy |
|---|---|
| CC(C)C1SC1=S | 0.0 |
| C[C@H]1C[C@H](S)C1=S | 5.6 ± 0.5 |
| C[C@H]1CC(=S)[C@@H]1S | 6.4 ± 0.5 |
| C=C(S)C(C)C=S | 6.8 ± 0.5 |
| C=CC/C(S)=C\S | 7.8 ± 0.5 |
| C[C@H]1C[C@]2(S)S[C@H]12 | 10.4 ± 0.5 |
| C[C@H]1C=C(S)[C@@H]1S | 11.6 ± 0.5 |

---

| isomer | energy |
|---|---|
| COC(=O)CCc1cccs1 | 0.0 |
| CO/C(O)=C\Cc1cccs1 | 28.8 ± 0.8 |
| CO[C@]1(O)CC=C2SC=C[C@@H]21 | 33.8 ± 0.8 |
| CO[C@]1(O)C[C@@H]1c1cccs1 | 37.8 ± 0.8 |
| C#CCC(=S)CCC(=O)OC | 51.2 ± 0.8 |
| C=C(OC)OC1C=CSC1=C | 56.5 ± 0.8 |

---

| isomer | energy |
|---|---|
| COP(=O)(CCC(F)(F)F)OC | 0.0 |
| COP1(F)(OC)CCC(F)(F)O1 | 10.9 ± 0.8 |
| COP(=O)(CC(F)(F)CF)OC | 15.9 ± 0.8 |
| COP(O)(=CCC(F)(F)F)OC | 40.0 ± 0.8 |
| COP1(O)(CCC(F)(F)F)CO1 | 48.5 ± 0.8 |
| C=P(OC)(OC)OCC(F)(F)F | 55.8 ± 0.8 |

---

| isomer | energy |
|---|---|
| Br[NH+]1[BH2-]COC1 | 0.0 |
| C=[NH+]OC[BH2-]Br | 22.5 ± 0.4 |
| BCONCBr | 32.0 ± 0.4 |
| [BH2-]=CO[NH2+]CBr | 68.8 ± 0.4 |

---

| isomer | energy |
|---|---|
| CCc1cc(N)n(C)c1 | 0.0 |
| CCC1=CC(=N)N(C)C1 | 3.6 ± 0.6 |
| CC/C(=C/C#N)CNC | 15.3 ± 0.6 |
| CCC1=C=C(N)N(C)C1 | 47.8 ± 0.6 |
| CCC(=C=C=N)CNC | 54.9 ± 0.6 |

---

| isomer | energy |
|---|---|
| C=CC#CCC(C)CN | 0.0 |
| CC=C=C=CC(C)CN | 7.9 ± 0.6 |
| CC=C=C[C@H]1NC[C@@H]1C | 8.7 ± 0.6 |
| C[C@H]1C#C[CH-][C@@H](C)C[NH2+]1 | 55.8 ± 0.6 |

---

| isomer | energy |
|---|---|
| C=C(C)C(N)(CC)CO | 0.0 |
| CC/C(CO)=C(/C)CN | 4.4 ± 0.6 |
| CC[C@]1([C@@H](C)CN)CO1 | 11.7 ± 0.7 |

---

| isomer | energy |
|---|---|
| CN[C@H](N)[C@H](Cl)CCO | 0.0 |
| C[NH2+]C(N)[C-](Cl)CCO | 57.0 ± 0.6 |
| CNC([NH3+])[C-](Cl)CCO | 64.5 ± 0.6 |